Computed reactions, easiest found (gas phase, no zero-point energy; relative to the pair in contact; products in contact)

reaction, reaction energy, barrier (kcal/mol)
CC(=O)/C=C\C=O.C[S-]>>CSC(/C=C/[O-])C(C)=O  -1.6 ± 0.6  7.6 ± 0.6
CC(=O)/C=C\C=O.C[S-]>>C=C([O-])/C=C\C=O.CS  11.5 ± 0.6  20.9 ± 0.6
CC(=O)/C=C\C=O.C[S-]>>CSC(=O)/C=C\C(C)[O-]  14.6 ± 0.6  34.0 ± 0.7
CC#[O+].NCc1ccc(F)cc1>>CC1=[O+][C@]2(F)C=C[C@@]1(CN)C=C2  16.6 ± 0.9  19.4 ± 0.8
CC#[O+].NCc1ccc(F)cc1>>C=C=O.NCC1=CCC(F)=C[CH+]1  34.4 ± 0.8  36.3 ± 0.9
N#Cc1ccc(/C=C/C=O)cc1.[F-]>>N#Cc1ccc(C(F)/C=C/[O-])cc1  1.5 ± 0.9  13.6 ± 0.9
N#Cc1ccc(/C=C/C=O)cc1.[F-]>>N#CC1=C/C(=C/C=C/C=O)C=C1.[F-]  28.4 ± 0.9  103.8 ± 2.2
N#Cc1ccc(/C=C/C=O)cc1.[F-]>>F.N#C/[C-]=C1\C=CC(/C=C/C=O)=C1  26.1 ± 0.9  110.6 ± 2.2
CP(C)/C=C/C=O.[BH4-]>>B.CP(C)C/C=C/[O-]  12.4 ± 0.6  14.5 ± 0.6
CP(C)/C=C/C=O.[BH4-]>>B.C.C/P=C\C=C\[O-]  15.9 ± 0.6  43.2 ± 0.6
CP(C)/C=C/C=O.[BH4-]>>BO[CH-]/C=C/P(C)C.[H][H]  8.5 ± 0.6  66.8 ± 2.1
C=C(C)/C=C/C=O.C=C[O-]>>C=COC(/C=C/[O-])C(=C)C  4.1 ± 0.4  7.0 ± 0.4
C=C(C)/C=C/C=O.C=C[O-]>>C=C([CH2-])/C=C/C=O.C=CO  21.6 ± 0.4  23.9 ± 0.5
C=C(C)/C=C/C=O.C=C[O-]>>C=C([CH2-])/C=C/C=O.CC=O  18.5 ± 0.4  29.6 ± 0.4
O=C/C=C\S.[C-]#N>>N#CC([S-])/C=C\O  -24.5 ± 0.5  13.2 ± 0.5
O=C/C=C\S.[C-]#N>>N#CC(C=O)[CH-]S  11.4 ± 0.5  27.4 ± 0.5